Calculated reactions (gas phase, no zero-point energy; products apart; ±0.7 kcal/mol)

CC1=N[CH2:1][CH:2](/C=C/Cl)[O:3][NH:4]1>>CC(N=[CH2:1])=[NH:4].Cl/C=C/[CH:2]=[O:3]
broken C1-C2, O3-N4
Ea = 37.7 kcal/mol, energy change -8.8 kcal/mol